Lowest calculated barriers found (gas phase, electronic energies; relative to separate molecules; products apart, ions in contact; closed-shell steps only)

Reactions of CS[C@H](C=S)[Si@@H](C)Cl
  CS/C=C\S[SiH](C)Cl   barrier 129 ± 2 kJ/mol   energy change -59 ± 2 kJ/mol  ([1,3] shift of a group)
  C=S.C[SiH](Cl)/C=C\S   barrier 156 ± 2 kJ/mol   energy change 122 ± 2 kJ/mol
  C=S.C[SiH](Cl)/C=C/S   barrier 163 ± 2 kJ/mol   energy change 114 ± 2 kJ/mol
  CS[C@@H]1CS[Si@]1(C)Cl   barrier 247 ± 2 kJ/mol   energy change -115 ± 2 kJ/mol
  C=[SiH]C(C=S)SC.Cl   barrier 349 ± 2 kJ/mol   energy change 336 ± 2 kJ/mol  (loss of hydrogen chloride)


Reactions of CC(=N)CCF
  C=CC(C)=N.F   barrier 256 ± 2 kJ/mol   energy change 48 ± 2 kJ/mol  (loss of hydrogen fluoride)
  C[C@]1(N)C[C@@H]1F   barrier 287 ± 2 kJ/mol   energy change 67 ± 2 kJ/mol
  C=C.CC(=N)F   barrier 345 ± 2 kJ/mol   energy change 71 ± 2 kJ/mol  (loss of ethylene)
  CC1=NCC1.F   barrier 363 ± 2 kJ/mol   energy change 89 ± 2 kJ/mol  (loss of hydrogen fluoride)
  C=C(C)NCF   barrier 396 ± 2 kJ/mol   energy change 16 ± 2 kJ/mol  ([1,3] shift of a group)
  CC#N.CCF   barrier 419 ± 2 kJ/mol   energy change 20 ± 2 kJ/mol
  C.N#CCCF   barrier 425 ± 2 kJ/mol   energy change 24 ± 2 kJ/mol  (loss of methane)


Reactions of C=C=C=NSC.O=c1oscc1O
  C=CC#[N+]SC.O=c1oscc1[O-]   barrier 65 ± 4 kJ/mol   energy change 42 ± 4 kJ/mol  (hydrogen transfer between molecules)
  CSN=C=C(C)C1SOC(=O)C1=O   barrier 102 ± 4 kJ/mol   energy change -124 ± 4 kJ/mol  (addition)
  C=C=C=NSC.O=C1CSOC1=O   barrier 162 ± 4 kJ/mol   energy change 39 ± 4 kJ/mol  (hydrogen shift, carried by another molecule)


Reactions of C[C@H]1SCC2=CO[C@H]21
  CC1C=C(C=O)CS1   barrier 79 ± 2 kJ/mol   energy change -158 ± 2 kJ/mol  (ring opening)
  C=CSCC1=COC1   barrier 246 ± 3 kJ/mol   energy change 56 ± 2 kJ/mol
  C=CC1OC=C1CS   barrier 253 ± 9 kJ/mol   energy change 42 ± 2 kJ/mol
  C#CCSC(C)C=O   barrier 267 ± 2 kJ/mol   energy change -1 ± 2 kJ/mol


Reactions of CC1(C)CNC1.CCC(O)C=S
  CCC(O)CSN1CC(C)(C)C1   barrier 164 ± 4 kJ/mol   energy change -72 ± 4 kJ/mol  (addition)


Reactions of C/N=C(/C)C(N)F
  C/N=C(/C)C=N.F   barrier 184 ± 2 kJ/mol   energy change 59 ± 2 kJ/mol  (loss of hydrogen fluoride)


Reactions of C1=CCCPC=1.OC1=C(O)NC1
  O=C1CN[C@]1(O)[C@@H]1C=CPCC1   barrier 33 ± 4 kJ/mol   energy change -317 ± 4 kJ/mol  (addition)
  OC1=NC[C@]1(O)[C@@H]1C=CPCC1   barrier 33 ± 4 kJ/mol   energy change -315 ± 4 kJ/mol  (addition)
  O=C1NCC1(O)C1=CPCCC1   barrier 36 ± 4 kJ/mol   energy change -389 ± 4 kJ/mol  (addition)
  OC1=C(OC2=CPCCC2)CN1   barrier 143 ± 4 kJ/mol   energy change -222 ± 4 kJ/mol  (addition)
  OC1=C(OC2=CPCCC2)NC1   barrier 155 ± 4 kJ/mol   energy change -218 ± 4 kJ/mol  (addition)


Reactions of C=C(F)[C@H](C)[C@@]1(O)CS1
  C=C(F)C(C)C(=O)CS   barrier 131 ± 3 kJ/mol   energy change -32 ± 3 kJ/mol
  C=C(F)/C(C)=C(\O)CS   barrier 197 ± 3 kJ/mol   energy change -9 ± 3 kJ/mol
  C/C=C(/C)F.O=C1CS1   barrier 198 ± 3 kJ/mol   energy change 66 ± 3 kJ/mol
  C=C=C(C)C1(O)CS1.F   barrier 320 ± 3 kJ/mol   energy change 114 ± 3 kJ/mol  (loss of hydrogen fluoride)